Calculated reactions (gas phase, no zero-point energy; relative to separate molecules; machine-learned potential)

Reactions of CC[C@@]12N[C@@H]1[C@H](C)[C@H]2F
→ CCC1=[NH+][CH-][C@H](C)[C@H]1F: barrier 190 ± 9 kJ/mol
→ CC[C@]12C=C(C)[C@H]1N2.F: barrier 282 ± 3 kJ/mol
→ CCC1=N[C@@H]1[C@H](C)CF: barrier 284 ± 9 kJ/mol

* * *

Reactions of CC1(Br)N=CS1.CCCC#CBr
→ CCC=C=C(Br)[C@@H]1N[C@](C)(Br)S1: barrier 113 ± 4 kJ/mol
→ CCC=C=C(Br)[C@@H]1N[C@@](C)(Br)S1: barrier 121 ± 4 kJ/mol

* * *

Reactions of C/C=C(\CCO)N(C)NC
→ C=N.CC/C(CCO)=N\C: barrier 188 ± 3 kJ/mol
→ C/C=C(\C)N(C)NC.C=O: barrier 390 ± 3 kJ/mol